Easiest reactions found, calculated (gas phase, electronic energies; relative to the pair in contact; products in contact; closed-shell steps only; from a machine-learned potential, ±0.02 eV)

reaction, barrier, reaction energy (eV)
Clc1ccc[nH]1.[NH4+] -> ClC1=[NH+]C=CC1.N | 0.57 | +0.46
Clc1ccc[nH]1.[NH4+] -> ClC1=[NH+]CC=C1.N | 0.58 | +0.24
O=C(O)Cc1ccc[nH]1.[Cl-] -> Cl.O=C([O-])Cc1ccc[nH]1 | 3.24 | +1.95
O=C(O)Cc1ccc[nH]1.[Cl-] -> [NH-]/C(=C\C=C/Cl)CC(=O)O | 5.03 | +3.15
NCc1ccc[nH]1.[NH4+] -> N.[NH3+]Cc1ccc[nH]1 | 0.09 | -0.03
NCc1ccc[nH]1.[NH4+] -> C1=C[NH2+]C2(C1)CN2.N | 4.51 | +1.78